Calculated reactions, lowest barriers found (gas phase, no zero-point energy; reactants and products apart; closed-shell steps only; from a machine-learned potential)

# CC1(C)CB1S.CC1(OP)CO1

| product | barrier (kJ/mol) | reaction energy (kJ/mol) |
|---|---|---|
| C=C(C)CB=S.CC(C)(O)OP | 240 ± 4 | -195 ± 4 |
| C=C(C)C.CC1(OP)CB(S)O1 | 279 ± 9 | -270 ± 4 |